Easiest reactions found, calculated (gas phase, electronic energies; products apart; from a machine-learned potential)

Reactions of C=COC(/C=C\C1CC1)c1ccc(F)cc1

| product | barrier (kJ/mol) | reaction energy (kJ/mol) | kind |
|---|---|---|---|
| O=CCC(/C=C/c1ccc(F)cc1)C1CC1 | 143 ± 5 | -83 ± 5 | [3,3] sigmatropic shift |

Reactions of C=COC([SiH3])C=C

| product | barrier (kJ/mol) | reaction energy (kJ/mol) | kind |
|---|---|---|---|
| O=CCC/C=C/[SiH3] | 115 ± 2 | -93 ± 2 | [3,3] sigmatropic shift |
| C/C=C/[SiH3].C=C=O | 195 ± 2 | -7 ± 2 | loss of ketene |
| C=CC=[SiH2].CC=O | 207 ± 9 | +67 ± 2 | loss of acetaldehyde |
| C=CC[SiH2]OC=C | 208 ± 2 | -177 ± 2 |  |
| C=C=C[SiH3].CC=O | 214 ± 2 | +38 ± 2 | loss of acetaldehyde |
| C=C[C-]([SiH3])/[O+]=C\C | 224 ± 2 | +146 ± 9 | [1,4] hydrogen shift |
| C=CO[C@@H]1[SiH2][C@H]1C | 230 ± 2 | +35 ± 2 |  |
| C=C=C[SiH3].C=CO | 319 ± 2 | +77 ± 2 |  |
| C=C[OH+]/C([SiH3])=C\[CH2-] | 338 ± 2 | +286 ± 2 | [1,2] hydrogen shift |

Reactions of C=C1OCOC(C)(S)O1

| product | barrier (kJ/mol) | reaction energy (kJ/mol) | kind |
|---|---|---|---|
| CC(=O)OCOC(C)=S | 108 ± 3 | -121 ± 3 |  |
| C=C(OCO)OC(C)=S | 159 ± 3 | +7 ± 3 |  |
| C=C(O)OCOC(C)=S | 165 ± 3 | -13 ± 3 |  |
| C=C(S)OCOC(C)=O | 189 ± 3 | -54 ± 3 |  |
| C=C1OCOC(=C)O1.S | 204 ± 3 | +93 ± 3 | loss of hydrogen sulfide |

Reactions of C=COC(/C=C/COC)N(C)C

| product | barrier (kJ/mol) | reaction energy (kJ/mol) | kind |
|---|---|---|---|
| COCC(/C=C/N(C)C)CC=O | 100 ± 4 | -73 ± 4 | [3,3] sigmatropic shift |

Reactions of C=COC(/C=C\Cl)c1cccs1

| product | barrier (kJ/mol) | reaction energy (kJ/mol) | kind |
|---|---|---|---|
| O=CCC1C=CS/C1=C\C=C/Cl | 128 ± 4 | -23 ± 4 | [3,3] sigmatropic shift |
| O=CCC1C=CS/C1=C/C=C\Cl | 170 ± 4 | -21 ± 4 | [3,3] sigmatropic shift |
| O=CCC(Cl)/C=C\c1cccs1 | 172 ± 4 | -84 ± 4 | [3,3] sigmatropic shift |

Reactions of N#C[C@@H](F)N1N=C[C@H]1O

| product | barrier (kJ/mol) | reaction energy (kJ/mol) | kind |
|---|---|---|---|
| N#CC(F)/N=N/C=C/O | 87 ± 3 | -31 ± 3 | ring opening |
| N#CC(F)N/N=C\C=O | 200 ± 3 | -80 ± 3 |  |
| O[C@H]1N=N[C@H]1N=C=CF | 235 ± 3 | +146 ± 3 | [3,3] sigmatropic shift |
| [C-]#[N+]N(CO)C(F)C#N | 296 ± 3 | +47 ± 3 |  |